Partners for CC(=O)N=[N+]=[N-]: lowest computed barriers found (electronic energies, gas phase; relative to separate molecules; machine-learned potential, ±3 kJ/mol)

- N,N-dimethylvinylamine → CC(=O)N1N=NCC1N(C)C (barrier 71 kJ/mol, reaction energy -116 kJ/mol)
- formonitrile oxide → CC1(N=[N+]=[N-])OC=NO1 (barrier 84 kJ/mol, reaction energy -110 kJ/mol)
- cyclopentadiene → CC(=O)N1N=N[C@H]2CC=C[C@H]21 (barrier 88 kJ/mol, reaction energy -121 kJ/mol)
- vinyl alcohol → CC(=O)N1N=NCC1O (barrier 92 kJ/mol, reaction energy -134 kJ/mol)
- 1,3-butadiene → C=CC1CN=NN1C(C)=O (barrier 93 kJ/mol, reaction energy -104 kJ/mol)
- hydrogen chloride → CC(O)(Cl)N=[N+]=[N-] (barrier 99 kJ/mol, reaction energy 9 kJ/mol)
- methyl azide → CN1N=NOC1(C)N=[N+]=[N-] (barrier 116 kJ/mol, reaction energy 49 kJ/mol)
- hydrogen cyanide → CC(=O)n1cnnn1 (barrier 118 kJ/mol, reaction energy -92 kJ/mol)
- imidazole → CC(=O)N1N=N[C@H]2NC=N[C@H]21 (barrier 119 kJ/mol, reaction energy -43 kJ/mol)